Isomers by computed energy, kcal/mol (electronic energies, gas phase; best shapes found; ±0.6 kcal/mol)

isomer,energy
CS/C(=C\C(=O)O)CO,0.0
CC1(CO)CC(=O)OS1,1.1
C[C@]12CO[C@](O)(C1)OS2,12.6
CC1(CO)C=C(O)OS1,24.3
CC(C=C=O)(CO)SO,29.8

isomer,energy
O=C1[C@H](CF)CC[C@H]1CF,0.0
C=CCCC(CF)C(=O)F,5.2
OC1=C(CF)CCC1CF,8.4
O=C=C(CF)CCCCF,21.7

isomer,energy
C=CC(=C)C(=N)N(C)C,0.0
CN(C)C(=N)C1=CCC1,9.3
CN(C)/C(N)=C1/C=CC1,20.8
CN(C)C1=NC12CCC2,27.5

isomer,energy
C=C(C)C=S,0.0
CC1=CSC1,5.2
C=C1CSC1,7.7
C=C=CSC,19.6
C[C@]12C[C@H]1S2,26.2